Computed reactant, transition state and product (gas phase, electronic energies; ±2 kJ/mol)

CN/C=C/C(N)C#N → C/N=C/CC(N)C#N ([1,3] hydrogen shift)

Reactant (Å):
C -2.10 2.11 0.73
N -1.27 1.48 -0.27
C -0.60 0.32 0.10
C 0.58 -0.10 -0.36
C 1.13 -1.45 -0.00
N 1.23 -2.42 -1.10
C 2.47 -1.31 0.59
N 3.53 -1.16 1.04
H -1.53 2.53 1.57
H -2.67 2.91 0.27
H -2.80 1.38 1.13
H -0.69 2.12 -0.79
H -1.16 -0.30 0.80
H 1.16 0.50 -1.05
H 0.49 -1.90 0.76
H 0.34 -2.45 -1.58
H 1.91 -2.10 -1.78

Transition state (Å), 252 kJ/mol above it:
C -2.93 0.82 0.01
N -1.49 0.90 0.22
C -0.65 -0.05 -0.07
C 0.53 0.19 0.73
C 1.91 -0.12 0.21
N 2.30 -1.51 0.43
C 1.99 0.28 -1.22
N 2.04 0.52 -2.35
H -3.43 0.63 0.96
H -3.29 1.76 -0.39
H -3.17 0.01 -0.68
H -0.51 1.33 0.92
H -0.88 -0.82 -0.81
H 0.39 -0.19 1.74
H 2.63 0.50 0.75
H 3.22 -1.69 0.03
H 1.65 -2.13 -0.04

Product (Å), at -18 kJ/mol:
C -2.83 0.35 -0.31
N -1.60 0.83 0.28
C -0.70 -0.03 0.51
C 0.61 0.37 1.11
C 1.81 0.05 0.20
N 1.91 -1.38 -0.03
C 1.73 0.84 -1.05
N 1.66 1.40 -2.06
H -3.66 0.58 0.36
H -3.01 0.89 -1.24
H -2.83 -0.73 -0.51
H 0.59 1.44 1.32
H -0.85 -1.09 0.29
H 0.78 -0.18 2.04
H 2.71 0.37 0.72
H 2.79 -1.60 -0.48
H 1.19 -1.69 -0.67

Changing bonds at start, saddle and product (Å; atoms numbered as listed): N2–H12 1.01, 1.28, 2.50; C4–H12 2.59, 1.56, 1.09